Computed reactions, easiest found (gas phase, no zero-point energy; relative to separate molecules; products apart, ions in contact; closed-shell steps only)

C/C=C(/C)OC(=O)C#CO

| product | barrier (kJ/mol) | reaction energy (kJ/mol) |
|---|---|---|
| CC(=O)C(C)C(O)=C=C=O | 115 ± 2 | -98 ± 2 |
| C/C=C(/C)OC(O)=C=C=O | 155 ± 2 | -43 ± 2 |
| C/C=C(/C)O.O=C=C=C=O | 193 ± 2 | -67 ± 2 |
| C/C=C(/C)OC(=O)C=C=O | 256 ± 2 | -159 ± 2 |
| C=CC(C)=O.O=CC#CO | 262 ± 2 | 101 ± 2 |
| C=C1O[C@H](C#CO)O[C@@H]1C | 379 ± 2 | 68 ± 2 |

* * *

C=CCC1(O)NCCCO1

| product | barrier (kJ/mol) | reaction energy (kJ/mol) |
|---|---|---|
| C=CCC(=O)NCCCO | 168 ± 3 | -20 ± 3 |
| C=CC.O=C1NCCCO1 | 200 ± 3 | -11 ± 3 |
| C=CCC1=NCCCO1.O | 201 ± 3 | 39 ± 3 |
| C=CCC(=O)OCCCN | 234 ± 3 | -9 ± 3 |
| C=CC/C(O)=N/CCCO | 241 ± 3 | 36 ± 3 |
| C[C@H]1C[C@]2(O)OCCCN12 | 313 ± 3 | 11 ± 3 |
| C1CNC2(CCCO2)OC1 | 331 ± 3 | -35 ± 3 |

* * *

C/C=C1/NCN1C#N

| product | barrier (kJ/mol) | reaction energy (kJ/mol) |
|---|---|---|
| C=[NH+]/C(=C/C)N=C=[N-] | 135 ± 2 | 30 ± 3 |
| C=NC#N.CC=C=N | 179 ± 2 | 75 ± 2 |

* * *

CCC(C(=[NH2+])[BH2-]O)C1=CC1

| product | barrier (kJ/mol) | reaction energy (kJ/mol) |
|---|---|---|
| CC[C@H](C1=CC1)[C@@H](N)BO | 37 ± 3 | -79 ± 3 |
| CCCC1=CC1.[NH+]#C[BH2-]O | 396 ± 3 | 117 ± 3 |

* * *

CC(F)S.CNC(=O)F

| product | barrier (kJ/mol) | reaction energy (kJ/mol) |
|---|---|---|
| CN[C@](O)(F)S[C@H](C)F | 165 ± 3 | 31 ± 3 |
| CNC(=O)SC(C)F.F | 190 ± 3 | -12 ± 3 |

* * *

C=CC1=P(C)=C1.[SiH3]CC1=CN1

| product | barrier (kJ/mol) | reaction energy (kJ/mol) |
|---|---|---|
| C=C[C@]1([C@]2(C[SiH3])C=N2)CP1C | 51 ± 3 | -279 ± 3 |
| C=CC1([NH+]2C=C2C[SiH3])[CH-]P1C | 91 ± 3 | 71 ± 3 |
| C/C=C1C=[P+]\1C.[SiH3]CC1=C[N-]1 | 125 ± 9 | 78 ± 9 |
| CP1C/C1=C\C[SiH2]CC1=CN1 | 126 ± 3 | -155 ± 3 |

* * *

O=C=C=C1CC=CCO1

| product | barrier (kJ/mol) | reaction energy (kJ/mol) |
|---|---|---|
| C=CC=C.O=C=C=C=O | 175 ± 2 | 4 ± 2 |
| O=C=CC1=CC=CCO1 | 229 ± 2 | -64 ± 2 |
| O=C=C[C@]12C[C@H]1C=CO2 | 279 ± 2 | 2 ± 2 |
| O=C=C=CC/C=C\C=O | 295 ± 2 | 44 ± 2 |
| O=C=C=C=C/C=C\CO | 312 ± 2 | 92 ± 2 |

* * *

CO[C@H]1C/C(=N\N)[C@H]1Br

| product | barrier (kJ/mol) | reaction energy (kJ/mol) |
|---|---|---|
| CO[C@H]1C/C(=[NH+]\[NH-])[C@H]1Br | 291 ± 3 | 98 ± 3 |
| CO[C@@H](C)[C@H](Br)C#[N+][NH-] | 305 ± 3 | 80 ± 3 |
| CO[C@@H](CN)[C@H](Br)C#N | 329 ± 9 | -133 ± 3 |
| COC1CC(NN)=C1Br | 349 ± 3 | 35 ± 3 |

* * *

CCO/C(S)=C\ON

| product | barrier (kJ/mol) | reaction energy (kJ/mol) |
|---|---|---|
| CC[OH+]/C([S-])=C\ON | 163 ± 2 | 134 ± 2 |
| CCOC(=S)CON | 186 ± 2 | -69 ± 2 |
| C=C.NOCC(=O)S | 187 ± 2 | 4 ± 2 |

* * *

CCCB(C)CSC

| product | barrier (kJ/mol) | reaction energy (kJ/mol) |
|---|---|---|
| C=CC.CBCSC | 131 ± 2 | 139 ± 2 |
| CCCCB(C)SC | 415 ± 3 | -92 ± 2 |
| C=C.CSCB(C)C | 426 ± 3 | 99 ± 2 |

* * *

C/C(N)=C(\O)C=O

| product | barrier (kJ/mol) | reaction energy (kJ/mol) |
|---|---|---|
| CC(=N)/C(O)=C\O | 37 ± 2 | 21 ± 2 |
| CC(N)(C=O)C=O | 320 ± 3 | 17 ± 2 |
| C=C(N)/C(O)=C/O | 352 ± 2 | 47 ± 2 |

* * *

N[C@H]1CC=C=C[C@@H](N)C1

| product | barrier (kJ/mol) | reaction energy (kJ/mol) |
|---|---|---|
| C#CCCC(N)CC=N | 196 ± 3 | 3 ± 3 |
| C#CCCC(N)/C=C/N | 227 ± 3 | 6 ± 3 |
| N.NC1C=C=CC=CC1 | 253 ± 3 | 60 ± 3 |